Calculated start, saddle point and product (gas phase, electronic energies; ±0.7 kcal/mol)

CSC1=C[C@]2(Cl)CC[C@@]1(C)O2 → C=C.CSc1cc(Cl)oc1C (retro-[4+2] cycloaddition)

Start (Å)
C -0.85 -0.07 -3.07
S -1.77 -0.42 -1.55
C -0.49 -0.67 -0.39
C -0.34 -1.74 0.39
C 0.64 -1.31 1.45
Cl 1.58 -2.58 2.21
C -0.11 -0.37 2.42
C -0.30 0.86 1.52
C 0.42 0.41 0.22
C 0.96 1.50 -0.66
O 1.48 -0.40 0.75
H -0.30 0.86 -3.00
H -1.60 0.02 -3.85
H -0.18 -0.89 -3.30
H -0.89 -2.67 0.38
H -1.03 -0.81 2.78
H 0.54 -0.15 3.27
H -1.34 1.12 1.34
H 0.21 1.73 1.93
H 0.14 2.10 -1.06
H 1.61 2.15 -0.07
H 1.53 1.08 -1.48

Saddle point (Å), 41.3 kcal/mol above the start
C -0.87 -0.10 -3.08
S -1.74 -0.35 -1.51
C -0.40 -0.67 -0.43
C -0.24 -1.79 0.37
C 0.79 -1.46 1.26
Cl 1.69 -2.56 2.22
C -0.35 -0.17 2.58
C -0.49 0.93 1.75
C 0.56 0.27 0.01
C 1.05 1.50 -0.67
O 1.49 -0.40 0.77
H -0.28 0.81 -3.07
H -1.64 -0.02 -3.84
H -0.24 -0.96 -3.30
H -0.87 -2.66 0.42
H -1.19 -0.82 2.78
H 0.44 -0.19 3.32
H -1.45 1.16 1.30
H 0.17 1.78 1.87
H 0.19 2.09 -1.00
H 1.64 2.10 0.01
H 1.66 1.25 -1.54

Product (Å), 18.6 kcal/mol from the start
C -1.07 -0.90 -3.22
S -1.55 -0.02 -1.72
C -0.18 -0.39 -0.70
C 0.09 -1.63 -0.02
C 1.21 -1.40 0.70
Cl 2.11 -2.38 1.75
C -0.56 -0.04 3.10
C -0.84 1.13 2.52
C 0.80 0.48 -0.33
C 1.09 1.89 -0.68
O 1.66 -0.14 0.53
H -0.13 -0.52 -3.61
H -1.86 -0.72 -3.95
H -1.00 -1.97 -3.03
H -0.48 -2.55 -0.05
H -1.25 -0.87 3.05
H 0.36 -0.19 3.64
H -1.77 1.28 1.98
H -0.16 1.96 2.57
H 0.37 2.22 -1.42
H 1.01 2.53 0.20
H 2.09 1.99 -1.08

Bond lengths, start to saddle to product (Å; atoms in order): C5–C7 1.54, 2.17, 3.28; C8–C9 1.55, 2.14, 3.35


O=[N+]=O.OCOC[SiH3] → O=[NH+]O[SiH2]COCO (addition)

Start (Å)
C 0.19 0.88 -0.59
O 0.34 -0.31 0.23
N -1.36 -0.60 1.93
O -1.73 -1.52 1.40
O -1.06 0.29 2.53
Si -1.63 1.08 -1.05
H 0.57 1.75 -0.04
H 0.79 0.77 -1.49
H -2.39 0.94 0.22
H -1.88 2.41 -1.61
H -2.05 -0.01 -1.94
C 1.71 -0.70 0.35
O 2.26 -1.05 -0.86
H 1.71 -1.51 1.07
H 2.29 0.15 0.72
H 1.99 -1.94 -1.10

Saddle point (Å), 9.2 kcal/mol above the start
C 0.42 0.76 -0.54
O 0.34 -0.48 0.17
N -1.72 -0.14 1.67
O -2.20 -1.15 1.40
O -1.19 0.54 2.43
Si -1.35 1.17 -0.97
H 0.90 1.53 0.06
H 1.00 0.64 -1.46
H -2.02 0.81 0.42
H -1.69 2.58 -1.17
H -2.01 0.21 -1.85
C 1.63 -1.10 0.30
O 2.17 -1.41 -0.93
H 1.45 -1.98 0.92
H 2.31 -0.41 0.78
H 1.80 -2.24 -1.26

Product (Å), -58.4 kcal/mol from the start
C 0.66 0.70 -0.51
O 0.43 -0.47 0.26
N -2.32 0.02 1.06
O -2.37 -1.00 0.48
O -1.90 1.14 0.61
Si -1.04 1.28 -0.99
H 1.19 1.47 0.08
H 1.26 0.49 -1.40
H -2.65 0.10 2.04
H -1.23 2.71 -1.20
H -1.80 0.41 -1.88
C 1.66 -1.15 0.57
O 2.32 -1.56 -0.57
H 1.37 -1.97 1.22
H 2.32 -0.45 1.08
H 1.94 -2.38 -0.89

Bond lengths, start to saddle to product (Å; atoms in order): Si6–H9 1.49, 1.59, 3.63; N3–H9 2.52, 1.60, 1.03; O5–Si6 3.71, 3.46, 1.83


C=CCC(CF)C(=O)OC → C=CCO/C(=C\CF)OC ([3,3] sigmatropic shift)

Start (Å)
C 1.73 1.06 -1.67
C 0.60 0.37 -1.80
C 0.34 -0.94 -1.13
C -0.79 -0.90 -0.08
C -2.13 -0.61 -0.70
F -3.13 -0.90 0.21
C -0.46 0.14 0.97
O -0.95 1.24 1.04
O 0.49 -0.31 1.80
C 0.91 0.64 2.79
H 1.87 2.01 -2.16
H 2.54 0.68 -1.07
H -0.20 0.78 -2.41
H 1.26 -1.28 -0.64
H 0.08 -1.70 -1.87
H -0.83 -1.87 0.41
H -2.29 -1.25 -1.57
H -2.23 0.43 -0.98
H 0.07 0.92 3.42
H 1.68 0.15 3.37
H 1.30 1.54 2.31

Saddle point (Å), 57.5 kcal/mol above the start
C 0.94 1.34 -0.93
C 0.44 0.41 -1.87
C 0.54 -0.92 -1.57
C -0.98 -1.02 0.23
C -2.19 -0.69 -0.56
F -3.33 -0.76 0.25
C -0.23 -0.03 0.83
O -0.25 1.19 0.47
O 0.76 -0.45 1.66
C 1.33 0.56 2.48
H 0.81 2.40 -1.11
H 1.82 1.07 -0.37
H -0.26 0.75 -2.62
H 1.31 -1.27 -0.89
H 0.08 -1.67 -2.19
H -0.89 -2.03 0.62
H -2.35 -1.40 -1.37
H -2.13 0.32 -0.95
H 0.56 1.06 3.07
H 2.03 0.05 3.14
H 1.86 1.31 1.89

Product (Å), 37.9 kcal/mol from the start
C 0.92 1.09 -0.76
C 0.62 0.30 -1.99
C 1.29 -0.80 -2.33
C -1.41 -0.88 0.75
C -2.52 -0.62 -0.19
F -3.68 -0.28 0.51
C -0.32 -0.11 0.83
O -0.19 1.07 0.15
O 0.74 -0.46 1.59
C 1.18 0.55 2.49
H 1.06 2.15 -0.99
H 1.82 0.72 -0.27
H -0.21 0.64 -2.60
H 2.11 -1.16 -1.72
H 1.05 -1.36 -3.22
H -1.46 -1.73 1.41
H -2.76 -1.51 -0.77
H -2.29 0.21 -0.86
H 0.36 0.86 3.15
H 1.98 0.10 3.08
H 1.56 1.42 1.96

Bond lengths, start to saddle to product (Å; atoms in order): C3–C4 1.54, 2.37, 4.10; C1–O8 3.82, 1.84, 1.44